Computed reactions, easiest found (electronic energies, gas phase; products apart)

C=CC(C)CC=O
  C=COC/C=C/C   activation energy 198 ± 1 kJ/mol; ΔE 66 ± 1 kJ/mol
  C=COC/C=C\C   activation energy 205 ± 1 kJ/mol; ΔE 72 ± 1 kJ/mol
  C=CC=C.C=CO   activation energy 244 ± 1 kJ/mol; ΔE 123 ± 1 kJ/mol
  CC1=CCC(O)C1   activation energy 254 ± 1 kJ/mol; ΔE -46 ± 1 kJ/mol
  C[C@H]1C[C@H]2C[C@@H]1O2   activation energy 260 ± 8 kJ/mol; ΔE 45 ± 1 kJ/mol
  CC1C=COCC1   activation energy 273 ± 1 kJ/mol; ΔE -26 ± 1 kJ/mol
  C=CC(=C)C.C=O   activation energy 277 ± 1 kJ/mol; ΔE 107 ± 1 kJ/mol
  CC1CCC(=O)C1   activation energy 277 ± 2 kJ/mol; ΔE -101 ± 1 kJ/mol
  C[C@H]1C=CO[C@@H]1C   activation energy 278 ± 1 kJ/mol; ΔE -23 ± 1 kJ/mol
  C/C=C/C.C=C=O   activation energy 290 ± 2 kJ/mol; ΔE 81 ± 1 kJ/mol
  C=CC(C)/C=C/O   activation energy 291 ± 1 kJ/mol; ΔE 36 ± 1 kJ/mol
  C[C@H]1C=C[C@@H](O)C1   activation energy 325 ± 1 kJ/mol; ΔE -35 ± 1 kJ/mol
  C[C@H]1C=C[C@H](O)C1   activation energy 328 ± 1 kJ/mol; ΔE -35 ± 1 kJ/mol